[R]C=C=O with methanethiol (addition): calculated barriers for 6 substituents R (electronic energies, gas phase; relative to separate molecules; closed-shell steps only; lowest routes found; from a machine-learned potential, ±0.5 kcal/mol)

R = oxiranyl: CS.O=C=CC1CO1 → O=C(CS)CC1CO1

| R | barrier (kcal/mol) | reaction energy (kcal/mol) |
|---|---|---|
| methyl | 58.1 | -29.4 |
| chloromethyl | 59.4 | -29.3 |
| H | 62.4 | -27.8 |
| acetyl | 63.7 | -22.1 |
| oxiranyl | 65.2 | -28.5 |
| isopropyl | 65.6 | -29.0 |